Substituent effects on [R]C=CC=O with methylamine (addition), computed (electronic energies, gas phase; relative to separate molecules; closed-shell steps only; lowest routes found; ±0.7 kcal/mol)

R = cyclobutyl: CN.O=C/C=C/C1CCC1 → CNC(C=O)CC1CCC1

| R | barrier (kcal/mol) | reaction energy (kcal/mol) |
|---|---|---|
| 4-methylphenyl | 46.8 | -12.2 |
| cyano | 32.4 | -19.2 |
| methoxymethyl | 53.5 | -15.7 |
| cyclobutyl | 56.2 | -15.1 |
| methylthio | 51.9 | -11.2 |
| 4-aminophenyl | 49.4 | -11.4 |